Computed reactions, easiest found (electronic energies, gas phase; relative to separate molecules; ±0.6 kcal/mol)

reactant: BO.N#CCCN=C=N
product: N=C=NCC/C=N/BO
barrier: 22.1 kcal/mol
reaction energy: -27.4 kcal/mol

reactant: BO.N#CCCN=C=N
product: BOC(=N)NCCC#N
barrier: 38.2 kcal/mol
reaction energy: -19.2 kcal/mol

reactant: BO.N#CCCN=C=N
product: BOC(=N)CCN=C=N
barrier: 50.5 kcal/mol
reaction energy: -1.0 kcal/mol